Computed reactions, easiest found (gas phase, electronic energies; reactants and products apart; closed-shell steps only; from a machine-learned potential)

Reactions of C[C@@H]1CCP(C)[C@]1(C)[C@@H](N)O

| product | barrier (kcal/mol) | reaction energy (kcal/mol) | kind |
|---|---|---|---|
| C[C@@H]1CCP(C)[C@]1(C)C=N.O | 52 ± 1 | 11 ± 1 | loss of water |
| C[C@@H]1CCP(C)[C@H]1C.NC=O | 76 ± 1 | -3 ± 1 |  |

Reactions of CC(Cl)C(=O)Br

| product | barrier (kcal/mol) | reaction energy (kcal/mol) | kind |
|---|---|---|---|
| CC(Br)C(=O)Cl | 46 ± 1 | -1 ± 1 |  |
| Br.CC(Cl)=C=O | 47 ± 1 | 34 ± 1 | loss of hydrogen bromide |
| C=CC(=O)Br.Cl | 64 ± 1 | 16 ± 1 | loss of hydrogen chloride |
| C[C@@H]1O[C@]1(Cl)Br | 68 ± 1 | 31 ± 1 |  |
| C/C(Cl)=C(\O)Br | 77 ± 1 | 18 ± 1 | [1,3] hydrogen shift |
| O=C(Br)CCCl | 82 ± 1 | -2 ± 1 |  |

Reactions of NCC(=O)/C=C\Cl

| product | barrier (kcal/mol) | reaction energy (kcal/mol) | kind |
|---|---|---|---|
| C=N.O=C=CCCl | 60 ± 1 | 25 ± 1 |  |
| NCC(O)=C=CCl | 65 ± 1 | 23 ± 1 | [1,3] hydrogen shift |
| N/C=C(O)\C=C/Cl | 66 ± 1 | 6 ± 1 | [1,3] hydrogen shift |
| O=C1CNC1CCl | 73 ± 1 | 6 ± 1 |  |

Reactions of CC1(C)COC1(F)Cl

| product | barrier (kcal/mol) | reaction energy (kcal/mol) | kind |
|---|---|---|---|
| C=C(C)C.O=C(F)Cl | 55 ± 1 | 2 ± 1 | retro-[2+2] cycloaddition |
| CC(C)(CCl)C(=O)F | 61 ± 1 | -27 ± 1 |  |
| C=O.CC(C)=C(F)Cl | 75 ± 1 | 23 ± 1 | retro-[2+2] cycloaddition |
| C=C(C)COC(F)Cl | 94 ± 1 | 6 ± 1 |  |

Reactions of C=C(C(=S)Br)N(C)OCCC

| product | barrier (kcal/mol) | reaction energy (kcal/mol) | kind |
|---|---|---|---|
| C/N=C(\C)C(=S)Br.CCC=O | 33 ± 1 | -28 ± 1 |  |
| CCCOC/C(=N\C)C(=S)Br | 46 ± 2 | -31 ± 1 | [1,3] shift of a group |
| C=C=C(S)Br.C=NOCCC | 59 ± 1 | 31 ± 1 |  |
| CCCOCC1=C(Br)SN1C | 63 ± 1 | -15 ± 1 |  |

Reactions of C[C@@H]1OC(=O)N(Cl)[C@@H]1O

| product | barrier (kcal/mol) | reaction energy (kcal/mol) | kind |
|---|---|---|---|
| CC(C=O)OC(=O)NCl | 53 ± 1 | 10 ± 1 |  |
| CC(C=O)O/C(O)=N/Cl | 59 ± 1 | 19 ± 1 |  |
| C=CC(O)N(Cl)C(=O)O | 68 ± 1 | 14 ± 1 |  |
| CC(OC=O)/C(O)=N/Cl | 85 ± 1 | 6 ± 1 |  |

Reactions of CN1CC(=N)/C(=N\O)C(F)O1

| product | barrier (kcal/mol) | reaction energy (kcal/mol) | kind |
|---|---|---|---|
| CN1CC(N)=C(N=O)C(F)O1 | 8 ± 1 | 5 ± 1 | [1,5] hydrogen shift |
| CN1CC(=N)/C(=[NH+]\[O-])C(F)O1 | 64 ± 1 | 10 ± 1 | [1,2] hydrogen shift |
| C/N=C/C(=N)/C(=N\O)C(O)F | 65 ± 1 | -28 ± 1 |  |

Reactions of CCC(C)N(OC)SS

| product | barrier (kcal/mol) | reaction energy (kcal/mol) | kind |
|---|---|---|---|
| CCC(C)N=S.COS | 66 ± 2 | 23 ± 2 |  |

Reactions of C1=CCNSC=1.C=C1NC12CO2

| product | barrier (kcal/mol) | reaction energy (kcal/mol) | kind |
|---|---|---|---|
| C1=C[C@@H](CC2=N[C@]23CO3)SNC1 | 10 ± 1 | -63 ± 1 | addition |
| N=C1CC2=CSNC[C@@H]2[C@@]12CO2 | 31 ± 1 | -111 ± 1 |  |

Reactions of O=C1C[C@@H]2COOS[C@]2(F)O1

| product | barrier (kcal/mol) | reaction energy (kcal/mol) | kind |
|---|---|---|---|
| O=C1CC2COS(=O)C2(F)O1 | 11 ± 2 | -57 ± 1 | [1,2] shift of a group |
| O=C(F)CC1COOSC1=O | 50 ± 1 | 2 ± 1 |  |
| OC1=C[C@@H]2COOS[C@]2(F)O1 | 83 ± 1 | 25 ± 1 | [1,3] hydrogen shift |

Reactions of N#C/C(Br)=C\O

| product | barrier (kcal/mol) | reaction energy (kcal/mol) | kind |
|---|---|---|---|
| N=C=C(Br)C=O | 44 ± 1 | 16 ± 1 | [1,5] hydrogen shift |

Reactions of C=C(COC(C)O)SC

| product | barrier (kcal/mol) | reaction energy (kcal/mol) | kind |
|---|---|---|---|
| C=C(C)SC.CC(=O)O | 45 ± 1 | -17 ± 1 | loss of acetic acid |
| C=C(CO)SC.CC=O | 47 ± 1 | 13 ± 1 | loss of acetaldehyde |
| C=COCC(=C)SC.O | 67 ± 1 | 20 ± 1 | loss of water |
| CS[C@H]1CO[C@H](C)OC1 | 69 ± 1 | -11 ± 1 |  |
| CS[C@H]1CO[C@@H](C)OC1 | 71 ± 1 | -9 ± 1 |  |